Calculated relative energies of isomers, kcal/mol (electronic energies, gas phase; best shapes found; ±0.6 kcal/mol)

COC(=O)/C=C1\CS1 < COC(=O)C#CCS < COC(O)=C=C=CS
0.0, 15.9, 43.2